Isomers, calculated energies in kJ/mol (gas phase, no zero-point energy; best shapes found; ±3 kJ/mol)

| isomer | energy |
|---|---|
| C=CC(Cc1ccccc1)OC(C)=O | 0 |
| C=C1OCCC(Cc2ccccc2)O1 | 72 |
| CC(=O)O[C@@H]1CC2=C[C@H]3C=C[C@@H]2[C@@H]1C3 | 120 |

---

| isomer | energy |
|---|---|
| C[C@@H](N)[C@H]1[C@H]2CCN1SC2 | 0 |
| C/C(N)=C/N1CCCCS1 | 24 |
| C=C(N)/C=N/CCCCS | 34 |
| CC(=N)/C=N\CCCCS | 59 |
| C=C([NH3+])[CH-]N1CCCCS1 | 267 |

---

| isomer | energy |
|---|---|
| NC1CCCC(CS)=N1 | 0 |
| NC1CCC/C(=C\S)N1 | 15 |
| N=CCCCC(=N)CS | 64 |

---

| isomer | energy |
|---|---|
| C=C(/C=C/CC)CF | 0 |
| C/C(=C\C1CC1)CF | 33 |
| CCC1C=C(CF)C1 | 43 |
| CCC(F)C=C1CC1 | 73 |